Easiest reactions found, calculated (gas phase, no zero-point energy; reactants and products apart; machine-learned potential, ±0.5 kcal/mol)

Reactions of CN1NCC(C)(O)C1=C=O
  CC(=O)CNN(C)C#CO   barrier 48.8 kcal/mol; reaction energy 33.9 kcal/mol
  C=C1CNN(C)C1=C=O.O   barrier 64.1 kcal/mol; reaction energy 14.7 kcal/mol  (loss of water)

---

Reactions of SCC1(Br)OCO1
  Br.SC=C1OCO1   barrier 30.1 kcal/mol; reaction energy 21.9 kcal/mol  (loss of hydrogen bromide)
  C=O.O=C(Br)CS   barrier 40.1 kcal/mol; reaction energy -3.9 kcal/mol  (retro-[2+2] cycloaddition)

---

Reactions of C1=CC2(CO2)O1.COC1CC1=O
  CO[C@H]1C=C1O[C@H]1CO[C@]12CO2   barrier 46.9 kcal/mol; reaction energy -9.4 kcal/mol  (addition)
  COC1=C(O[C@H]2CO[C@]23CO3)C1   barrier 49.1 kcal/mol; reaction energy -3.1 kcal/mol  (addition)